Substituent effects on [R]C1C=CCC1, computed (electronic energies, gas phase; closed-shell steps only; lowest routes found)

R = fluoro: FC1C=CCC1 → C=C/C=C(\C)F

| R | barrier (kcal/mol) | reaction energy (kcal/mol) |
|---|---|---|
| formyl | 83.0 ± 2.0 | +9.9 ± 0.3 |
| 2-oxopropyl | 84.7 ± 0.4 | +11.8 ± 0.4 |
| ethyl | 84.8 ± 0.3 | +11.6 ± 0.3 |
| 4-fluorophenyl | 85.2 ± 0.8 | +10.4 ± 0.8 |
| 2-hydroxyethyl | 86.2 ± 0.3 | +12.2 ± 0.3 |
| propargyl | 86.2 ± 0.3 | +12.2 ± 0.3 |
| methoxycarbonyl | 86.9 ± 2.0 | +10.5 ± 0.4 |
| cyanomethyl | 87.1 ± 0.6 | +12.7 ± 0.6 |
| fluoro | 89.4 ± 0.4 | +11.8 ± 0.4 |
| chloro | 90.1 ± 0.4 | +13.0 ± 0.4 |